Cycloaddition, calculated barrier and reaction energy (gas phase, electronic energies; relative to separate molecules; from a machine-learned potential, ±4 kJ/mol)

(barrier, reaction energy; kJ/mol)
C=[N+]=[N-].c1ccc(C2CS2)cc1 | C=NN1[C@@H]2C=CC=C[C@@]21[C@@H]1CS1 | 204 | 108
O=[O+][O-].c1ccc(C2CS2)cc1 | C1=C[C@@H]2OOO[C@@H]2C=C1[C@H]1CS1 | 56 | -89
CC(C#N)C#N.ClC1=C2[CH-][NH+]12 | CC(C#N)C1=NC2[C-]3[NH+]2C13Cl | -14 | -231
C#[N+][O-].Fc1ccc(C2CS2)cc1 | F[C@@]12C=CC([C@@H]3CS3)=C[C@@H]1ON=C2 | 110 | -52
N#Cc1ccc(C2CS2)cc1.O=[O+][O-] | N#CC1=C[C@@H]2OOO[C@]2([C@H]2CS2)C=C1 | 53 | -87
O=[O+][O-].c1ccc(C2CS2)cc1 | C1=C[C@@H]2OOO[C@]2([C@H]2CS2)C=C1 | 73 | -96
C#[N+][O-].c1ccc(C2CS2)cc1 | C1=C[C@@H]2ON=C[C@@H]2C([C@H]2CS2)=C1 | 94 | -49